Computed reactant, transition state and product (electronic energies, gas phase; from a machine-learned potential, ±0.5 kcal/mol)

C=C=CC(C)C=S → C#CCS/C=C\C ([3,3] sigmatropic shift)

Start (Å)
C 2.13 -1.71 0.62
C 1.46 -0.59 0.61
C 0.78 0.53 0.58
C -0.43 0.79 -0.29
C -1.68 0.95 0.55
C -0.52 -0.26 -1.37
S -1.80 -1.18 -1.71
H 1.85 -2.52 1.27
H 2.99 -1.85 -0.03
H 1.07 1.33 1.25
H -0.23 1.73 -0.82
H -1.54 1.74 1.28
H -2.54 1.20 -0.07
H -1.91 0.02 1.08
H 0.39 -0.37 -1.95

Saddle point (Å), 29.3 kcal/mol above the start
C 1.04 -1.93 0.27
C 1.42 -0.67 0.73
C 1.25 0.57 0.64
C -0.40 0.99 -0.39
C -1.42 0.91 0.72
C -0.30 0.04 -1.40
S -0.56 -1.60 -1.09
H 0.56 -2.59 0.98
H 1.75 -2.42 -0.37
H 1.64 1.52 0.94
H -0.14 2.00 -0.69
H -1.12 1.49 1.58
H -2.37 1.31 0.35
H -1.58 -0.12 1.02
H 0.24 0.31 -2.30

Product (Å), 3.5 kcal/mol from the start
C 1.28 -1.87 0.11
C 2.02 -0.98 0.99
C 2.63 -0.21 1.69
C -1.05 1.20 -0.77
C -2.30 1.22 0.05
C -0.20 0.17 -0.87
S -0.46 -1.38 -0.10
H 1.24 -2.88 0.53
H 1.75 -1.94 -0.86
H 3.16 0.46 2.32
H -0.82 2.09 -1.35
H -2.42 2.17 0.55
H -3.18 1.08 -0.59
H -2.30 0.42 0.79
H 0.68 0.24 -1.49

Bond lengths, start to saddle to product (Å; atoms in order): C3–C4 1.52, 1.98, 4.65; C1–S7 4.60, 2.13, 1.82